Loss of water: 15 computed examples (gas phase, no zero-point energy; products apart; closed-shell steps only; ±0.6 kcal/mol)

reaction energy in kcal/mol
OCN1CN(O)C=C1O → O.O=C1C=NCN1CO: -55
C=CC(=O)C(O)(S)S → C=CC(=O)C(=S)S.O: 4
C/C=C(\SN)N(O)CC → C/C=N\C(=C\C)SN.O: -26
C[C@H](Br)[C@@H](C)NC#CCO → C=C=C=N[C@H](C)[C@H](C)Br.O: 13
C/N=C1/C[C@@](C)(O)[C@@H]1C → C/N=C1/CC(C)=C1C.O: 14
CSCC(O)SC → CS/C=C/SC.O: 15
C=CC(Cl)(C(=N)O)C(C)(C)C → C=CC(Cl)(C#N)C(C)(C)C.O: 8
C/C(=C\F)C(C)(O)C=O → C=C(C=O)/C(C)=C/F.O: 10
CC[C@@]1(C)SCC[C@@H]1CO → C=C1CCSC1(C)CC.O: 10
CCC(=O)C(O)(CCl)OC → CCC(=O)/C(=C\Cl)OC.O: 23
COC(C)(O)CS/C(Cl)=C/O → C=C(CS/C(Cl)=C/O)OC.O: 20
CC(O)(Cl)/C=C/CN → C=C(Cl)/C=C/CN.O: 15
C=NC[C@@H]1C[C@H](F)[C@@]1(C)O → C=NC[C@@H]1C[C@H](F)C1=C.O: 21
C=NC[C@@H]1C[C@H](F)[C@@]1(C)O → C=NCC1CC(F)=C1C.O: 18
BC(O)COC → B=CCOC.O: 26